Ring closure (ring of 6), calculated (gas phase, no zero-point energy; closed-shell steps only)

reaction energy, barrier in kJ/mol
- O=CC1=CCBCO1 → C1=[O+][BH-]2CC=C1OC2: 162 ± 2, 190 ± 2
- CC=C=Cc1ccccc1 → C/C=C1\C=C2C=CC1C=C2: 318 ± 2, 411 ± 2
- CCN(C)/C=C/C(C)=N\CN → CCN(C)C1C=C(C)[N-]C[NH2+]1: 131 ± 3, 155 ± 3
- C/C(C#C/N=C\C=C=S)=C/N → C/C(=C/N)C1=C=NC=CC1=S: -31 ± 4, 29 ± 3